Computed activation energies (gas phase, electronic energies; relative to separate molecules; from a machine-learned potential)

# COC(=O)OC(=O)C1(N)CO1

| product | barrier (eV) | kind |
|---|---|---|
| COC(=O)OC(=O)C(=N)CO | 1.65 ± 0.03 |  |
| COC(=O)OC(=O)C(N)C=O | 1.85 ± 0.09 |  |
| COC(=O)C1(N)CO1.O=C=O | 3.16 ± 0.03 | loss of carbon dioxide |

# CC(=O)C1=NN1.O=NC(=O)CO

| product | barrier (eV) | kind |
|---|---|---|
| CC(=O)C1=NN1C(O)(CO)N=O | 0.42 ± 0.09 | addition |
| C=C(OC(O)(CO)N=O)C1=NN1 | 1.24 ± 0.09 | addition |
| CC(O)(OCC(=O)N=O)C1=NN1 | 1.65 ± 0.09 | addition |

# [O-]/[O+]=C/CCO

| product | barrier (eV) | kind |
|---|---|---|
| OCCC1OO1 | 0.76 ± 0.01 | ring closure (ring of 3) |
| OOC1CCO1 | 0.85 ± 0.01 |  |
| C=COO.C=O | 0.95 ± 0.01 | loss of formaldehyde |
| OO[C@@H]1C[C@@H]1O | 1.73 ± 0.01 |  |